Loss of acetaldehyde: 6 computed examples (gas phase, no zero-point energy; reactants and products apart; closed-shell steps only; machine-learned potential, ±0.7 kcal/mol)

(barrier, reaction energy; kcal/mol)
CC1NO1.NCC1CC1=O → C=CCN.CC=O.N=C=O: 21, -71
CCO[C@@]1(C)N=C[C@@]1(C)Cl → CC1=NCC1(C)Cl.CC=O: 43, 3
C=C=C(CP)OCC → CC#CCP.CC=O: 50, 4
C=C/C(C)=C(\N=C=O)OCC → C=CC(C)=C=NC=O.CC=O: 60, 35
CC(O)C#COCO → C#COCO.CC=O: 78, 16
CC(O)C1=C=CCCN1C → CC=O.CN1C=C=CCC1: 91, 18